[R]CC(=O)CC(F)(F)F ([1,3] hydrogen shift): computed barriers against R (gas phase, no zero-point energy; closed-shell steps only; lowest routes found; ±0.7 kcal/mol)

R = dimethylphosphoryl: CP(C)(=O)CC(=O)CC(F)(F)F → CP(C)(=O)C/C(O)=C\C(F)(F)F

| R | barrier (kcal/mol) | reaction energy (kcal/mol) |
|---|---|---|
| isopropenyl | 65 | 10 |
| sulfooxy | 72 | 13 |
| chloro | 67 | 10 |
| hydroperoxy | 69 | 11 |
| trifluoromethyl | 66 | 9 |
| dimethylphosphoryl | 69 | 13 |
| H | 67 | 8 |
| cyano | 67 | 11 |